Isomers, calculated energies in kJ/mol (electronic energies, gas phase; best shapes found; ±1.5 kJ/mol)

CC1(C)PS1  0
CPC(C)=S  51
C/P=C(/C)S  53
C/P=C(\C)S  63
C=C(S)PC  74